Lowest calculated barriers found (electronic energies, gas phase; relative to separate molecules; machine-learned potential, ±3 kJ/mol)

Reactant: N/C=C(/O)F.O[C@@H]1C(=S)[C@@H]1F
Product: N[C@H](C(=O)F)[C@]1(S)[C@H](F)[C@@H]1O
Barrier: -3 kJ/mol
Reaction energy: -252 kJ/mol

Reactant: N/C=C(/O)F.O[C@@H]1C(=S)[C@@H]1F
Product: N[C@@H](C(=O)F)[C@]1(S)[C@H](F)[C@@H]1O
Barrier: 0 kJ/mol
Reaction energy: -259 kJ/mol

Reactant: N/C=C(/O)F.O[C@@H]1C(=S)[C@@H]1F
Product: N=C[C@](O)(F)S[C@@H]1[C@@H](O)[C@H]1F
Barrier: 38 kJ/mol
Reaction energy: -173 kJ/mol

---

Reactant: CC(=S)N1N=CO1.C[N+]1=[C-]C=CS1
Product: CC(=S)N1N=COC12C=CSN2C
Barrier: 41 kJ/mol
Reaction energy: -407 kJ/mol

Reactant: CC(=S)N1N=CO1.C[N+]1=[C-]C=CS1
Product: CC(=S)/N=N/C([O-])c1ccs[n+]1C
Barrier: 43 kJ/mol
Reaction energy: -221 kJ/mol